Addition, calculated barrier and reaction energy (gas phase, electronic energies; relative to separate molecules; closed-shell steps only; from a machine-learned potential)

(barrier, reaction energy; kcal/mol)
CC(=C=N)N=O.F/C(Cl)=C1\CP1 | C[C@@](C#N)(N=O)[C@@](F)(Cl)[C@H]1CP1 | 20.1 ± 0.8 | -50.4 ± 0.8
CC1NC1=C=O.CN(C)CO | C[C@@H]1N[C@@H]1C(=O)OCN(C)C | 30.7 ± 0.8 | -58.6 ± 0.8
C=C(Br)CCS.CB(N)C=O | CB(C=O)NC(C)(Br)CCS | 77.9 ± 0.8 | -16.2 ± 0.8
Clc1cc[nH]c1.FCC1(S)CC1 | FCC1(SC2CNC=C2Cl)CC1 | 44.5 ± 0.8 | +1.5 ± 0.8
CCN(O)C=N.COC=C1CC1 | CCN(O)/C=N/C1(COC)CC1 | 85.0 ± 0.8 | -28.1 ± 0.8
COC1=C(N)OO1.[SiH3]C/N=C/Br | CO[C@@]1([C@H](Br)NC[SiH3])OOC1=N | 21.0 ± 0.8 | -45.7 ± 0.9
C=C(Br)CCS.CB(N)C=O | CB(N)C(O)C/C(Br)=C/CS | 25.1 ± 0.8 | -18.5 ± 0.8
N/C(Br)=C(/O)Cl.OC1=CCSC1 | N/C(Br)=C(\Cl)OC1(O)CCSC1 | 29.5 ± 1.0 | -19.3 ± 0.8
Cc1cc(=S)n(Br)s1.Nc1conn1 | C[C@@]1([C@@H]2ON=NC2=N)CC(=S)N(Br)S1 | 45.0 ± 1.0 | -0.9 ± 1.0
C1=CPOC1.CN/C=C(\C)N | C/C(N)=C\N(C)C1CCOP1 | 45.2 ± 0.8 | -20.0 ± 0.8
BCC1=CN1C.C=C(O)Br | BC[C@@H]1[C@@H](CC(=O)Br)N1C | 11.3 ± 0.7 | -80.0 ± 0.7
N/C(Br)=C(/O)Cl.OC1=CCSC1 | O/C(Cl)=C(\Br)NC1(O)CCSC1 | 52.8 ± 0.8 | -20.4 ± 0.8
C#CC(=N)F.C=C1C=CC=N1 | C#C/C(F)=[NH+]\Cc1ccc[n-]1 | 22.9 ± 0.8 | +20.3 ± 0.8
C#Cc1coc(Cl)n1.CSS | C=C(SSC)c1coc(Cl)n1 | 47.1 ± 2.1 | -41.9 ± 0.8
N=NC(O)=S.OCCCF | OCCC(F)N/N=C(/O)S | 53.2 ± 0.7 | -23.5 ± 0.7